Computed reactions and their energies (electronic energies, gas phase; products apart; closed-shell steps only; from a machine-learned potential, ±0.6 kcal/mol)

Start: CS(=O)CC(=O)/C=C/[SiH3]
* C[S+](O)/C=C([O-])/C=C/[SiH3], ΔE = 17.2 kcal/mol  ([1,3] hydrogen shift)
* [CH2-][S+](C)OC([SiH3])C=C=O, ΔE = 42.5 kcal/mol  ([3,3] sigmatropic shift)
* [CH2-][S+]1CC(=O)CC([SiH3])O1, ΔE = 22.9 kcal/mol
* CS(=O)/C=C(O)/C=C/[SiH3], ΔE = 1.3 kcal/mol  ([1,3] hydrogen shift)
* [CH2-][S+]1CC(=O)C(C[SiH3])O1, ΔE = 18.4 kcal/mol
* O=S1CO/C(=C\C[SiH3])C1, ΔE = 4.0 kcal/mol
* C[S+]1C=C([O-])CC([SiH3])O1, ΔE = 19.3 kcal/mol
* CS(=O)C/C(O)=C\C=[SiH2], ΔE = 20.8 kcal/mol  ([1,5] hydrogen shift)

Start: C=CC(=O)C[Si](C)(C)C
* C=C/C(O)=C/[Si](C)(C)C, ΔE = 9.8 kcal/mol  ([1,3] hydrogen shift)
* C=C=C(O)C[Si](C)(C)C, ΔE = 27.4 kcal/mol  ([1,3] hydrogen shift)
* CC1C[Si](C)(C)CC1=O, ΔE = -12.4 kcal/mol
* C.C[Si]1(C)C=CC(=O)C1, ΔE = 4.4 kcal/mol  (loss of methane)